Calculated relative energies of isomers, eV (electronic energies, gas phase; best shapes found; machine-learned potential, ±0.014 eV)

COC1CCC=C1C  0.00
CO[C@H]1C=CC[C@@H]1C  0.12
CO[C@H]1CC=C[C@H]1C  0.13
C=CC/C(C)=C/OC  0.80
C=C[C@H]1[C@@H](C)[C@@H]1OC  1.18
CO[C@H]1C[C@H]2C[C@]21C  1.21

---

CC[C@]1(C)C=C[C@@H](C)C1  0.00
C=C(C)/C(=C/CC)CC  0.60
C=C(C)C(/C=C\C)CC  0.75